Calculated relative energies of isomers, kcal/mol (gas phase, no zero-point energy; best shapes found; from a machine-learned potential, ±0.6 kcal/mol)

isomer,energy
C=C=CC/C=P\OC,0.0
C#CCP(C=C)OC,0.6
C=C=CC/C=P/OC,1.1
COP1C=C=CC1C,17.6

isomer,energy
CC[C@@]1(C)S[C@@]1(C)Br,0.0
CC[C@@]1(C)S[C@]1(C)Br,0.1
C=C(CC)C(C)(S)Br,6.3
C=C(CC)[C-](C)[SH+]Br,26.9